Calculated relative energies of isomers, kcal/mol (gas phase, electronic energies; best shapes found; ±0.6 kcal/mol)

C=C1CC(CC)CN1 < C=NC1(C)CCCC1 < C=NC(=C)CCCC < CCCCC1=NCC1 < C=N[C@]1(C)CC[C@H]1C < C=N[C@]1(C)C[C@@H]1CC < CCCC1C/C1=N/C
0.0, 3.4, 16.9, 17.7, 18.9, 22.4, 35.1

COCN(C=S)[SiH2]C < C[SiH2]N1COCC1S < C=NC(OC)S[SiH2]C < COCN1[C@H](S)[Si@H]1C
0.0, 2.6, 13.7, 30.8

CC(C)C(C)(O)C1=CSCC1 < C[C@H]1CC=C(CCS)[C@]1(C)O < C[C@H]1C[C@@]2(CCSC2)[C@]1(C)O < C=C[C@H](C=S)[C@@](C)(O)C(C)C
0.0, 1.9, 2.8, 21.9

NC(Cl)/C=N\C=O < N[C@H](Cl)[C@H]1NC1=O < N[C@H](Cl)[C@H]1N=C1O < O[C@]12N[C@H](Cl)[C@H]1N2
0.0, 13.6, 21.8, 32.0